Calculated reaction energies (electronic energies, gas phase; relative to separate molecules; closed-shell steps only; from a machine-learned potential, ±4 kJ/mol)

C=CC(=C)OC.NCCC(=O)F
→ C=C(CCO/C(F)=C\CN)OC: ΔE = 55 kJ/mol
→ CO/C(C)=C\CNCCC(=O)F: ΔE = -49 kJ/mol
→ C=C(OC)[C@@H](C)[C@H](N)CC(=O)F: ΔE = -96 kJ/mol
C=CC(=C)OC.O=C(F)Cc1cccs1
→ C/C=C(\Cc1ccsc1CC(=O)F)OC: ΔE = -104 kJ/mol
C=CC(=C)OC.O=C(F)CC(F)(F)F
→ C=CC(CO/C(F)=C/C(F)(F)F)OC: ΔE = 69 kJ/mol
→ C/C=C(/CO/C(F)=C/C(F)(F)F)OC: ΔE = 57 kJ/mol
C=CC(=C)OC.O=C(F)CB(O)O
→ COC1=CCOC(F)(CB(O)O)C1: ΔE = -62 kJ/mol
C=CC(=C)OC.O=C(F)Cc1ccco1
→ COC1=CC[C@@H]2C=CO[C@]2(CC(=O)F)C1: ΔE = -118 kJ/mol
→ C=C=C(COC(F)Cc1ccco1)OC: ΔE = 98 kJ/mol
C=CC(=C)OC.O=C(F)CF
→ COC1=CCOC(F)(CF)C1: ΔE = -81 kJ/mol
→ C=C=C(CC(O)(F)CF)OC: ΔE = 16 kJ/mol
→ C=CC(C)(OC)O/C(F)=C/F: ΔE = 44 kJ/mol
→ C=C(CCO/C(F)=C/F)OC: ΔE = 53 kJ/mol
→ C=C[C@@](C)(OC)[C@@H](F)C(=O)F: ΔE = -70 kJ/mol
→ CO/C(=C/CC(=O)CF)CF: ΔE = -26 kJ/mol
→ C=C/C(=C/C(O)(F)CF)OC: ΔE = -28 kJ/mol